Computed reactions, easiest found (gas phase, no zero-point energy; products apart; closed-shell steps only; ±0.7 kcal/mol)

reactant: CN(O)C(C)(CCO)ON
product: C=O.CN(O)C(C)(C)ON
barrier: 97 kcal/mol
reaction energy: 20 kcal/mol